Addition, calculated barrier and reaction energy (gas phase, electronic energies; relative to separate molecules; closed-shell steps only; from a machine-learned potential)

(barrier, reaction energy; kcal/mol)
- C=C=Cc1ccco1.O → C=C/C=C1/OC=CC1O: 53.6 ± 2.0, -9.2 ± 0.4
- C=C=CCOC.C=CC(=C)C → C=C=C(C)CC(C=C)COC: 46.5 ± 0.5, -21.1 ± 0.4
- C=C=CCC.CCO → C=C(CCC)OCC: 50.4 ± 0.3, -34.3 ± 0.3
- C=C=CC=C.CNC → C=C=CC(C)N(C)C: 50.3 ± 0.6, -18.2 ± 0.6
- BO.C=C=CSC → C/[S+]=C/C(C)=[BH-]\O: 19.3 ± 0.5, -49.0 ± 0.5
- C=C=C.CBC → C=C(C)B(C)C: 4.6 ± 0.4, -47.8 ± 0.5
- BO.C=C=CC → BOC(=C)CC: 52.8 ± 0.4, -27.7 ± 0.4
- C#[N+][O-].C=C=CC(C)C → C=C=CC(C)(C)/C=N\O: 50.5 ± 0.6, -32.2 ± 0.6
- C=C=CN.CP(C)C → CC(C=N)=P(C)(C)C: 65.4 ± 0.6, -27.1 ± 0.6
- C=C=CC1CCC1.C=CO → C=C(CC=O)CC1CCC1: 28.0 ± 0.4, -43.5 ± 0.4